[R]CN=C=N with methyl vinyl ether (addition): computed barriers for 9 substituents R (electronic energies, gas phase; relative to separate molecules; lowest routes found; ±0.7 kcal/mol)

R = hydroxy: C=COC.N=C=NCO → COC(C)C(=N)/N=C/O

barrier relative to R = H, reaction energy (kcal/mol)
R = 2-thienyl, -3.1, -27.7
R = ethynyl, -1.8, -21.9
R = methyl, -1.1, -23.8
R = ethyl, -0.9, -24.0
R = H, 0.0, -20.0
R = difluoromethyl, 0.4, -17.8
R = hydroxy, 1.2, -35.1
R = chloro, 2.6, -24.0
R = 2-hydroxyethyl, 3.2, -22.7
(R = H: 40.7 kcal/mol)